[1,3] shift of a group, calculated (electronic energies, gas phase; closed-shell steps only)

reaction energy, barrier in kcal/mol
- C/C=C/CN → C=CC(C)N: -0.5 ± 0.3, 71.3 ± 0.4
- C/C(=C\CN)B(O)O → C=CC(C)(N)B(O)O: -1.2 ± 0.6, 72.5 ± 2.1
- C=C(C)S(C)=O → C/[S+]=C(\C)C[O-]: 36.0 ± 0.4, 72.0 ± 0.4
- C/C(Br)=C/CO → C=CC(C)(O)Br: -5.0 ± 0.4, 71.1 ± 0.4